Calculated reactions, lowest barriers found (gas phase, no zero-point energy)

reaction, reaction energy, barrier (eV)
FC1=C=NC2NC2=NS1>>[NH-]C1=CN=C=C(F)[S+]=N1  -0.13 ± 0.03  0.95 ± 0.03
FC1=C=NC2NC2=NS1>>N#CC(F)=S=NC1=CN1  1.05 ± 0.09  1.07 ± 0.09
FC1=C=NC2NC2=NS1>>N#CNC1N=C1C(F)=S  -1.82 ± 0.03  1.24 ± 0.03
FC1=C=NC2NC2=NS1>>Fc1snc2[nH]cnc12  -4.27 ± 0.03  1.59 ± 0.03
FC1=C=NC2NC2=NS1>>FC1=C=NC2N=C2NS1  0.14 ± 0.03  2.99 ± 0.03